[3,3] sigmatropic shift: 12 computed examples (gas phase, electronic energies; closed-shell steps only)

reaction energy in kJ/mol
C=C=C(Br)[C@@]1(C)C2=CCC[C@H]21 | C=C1C(Br)=C(C)C2=CCCC12 | -327 ± 3
CC(F)=C=C1C(=S)ON1C | C/N=C1\C(=O)S\C1=C(/C)F | -279 ± 3
N=NCOC(N)=C=O | C=NNC(=O)C(N)=O | -302 ± 2
C=C=CSC#COC | C#CCC(=C=S)OC | -70 ± 2
N#COC1C=C(O)C1=N | N=C1C=CC1(O)N=C=O | -88 ± 3
C=CCC(N)(N=S)C1CC1 | C=CCS/N=C(/N)C1CC1 | -102 ± 9
C=C=NC(=C=CBr)CC | CCC#CC(Br)CC#N | -128 ± 3
C=CN(O)C(N)C(=C)CC | CC/C(=C\N)CC/C=N\O | -63 ± 3
CSB/C(=C/N)OCC=N | C=CNC(N)C(=O)BSC | 4 ± 3
CC(=N)OC(=O)C#CC=N | CC(=O)NC(=C=C=O)C=N | -79 ± 3
C=CC(C)(CC=O)NP | C=COC/C=C(\C)NP | 49 ± 3
C=C=C(F)C1SCOC(=O)S1 | C=C1OC(=S)OCS/C=C/1F | 105 ± 3